Computed activation energies (gas phase, no zero-point energy; closed-shell steps only; machine-learned potential)

reaction, barrier (kcal/mol)
C[C@@H]1SN(C)[C@@]1(C)NCl>>C/N=[S+]/C(C)C(C)=N.[Cl-]  44.8 ± 2.1
C[C@@H]1SN(C)[C@@]1(C)NCl>>CNSC(C)/C(C)=N\Cl  47.2 ± 0.6
C[C@@H]1SN(C)[C@@]1(C)NCl>>CC1C(C)(NCl)[N+]1(C)[S-]  48.7 ± 2.1
C[C@@H]1SN(C)[C@@]1(C)NCl>>C/N=C(\C)NCl.CC=S  59.8 ± 0.7
CNC#CC(C)(O)C(C)(C)C>>CC(C)C.CNC#CC(C)=O  86.9 ± 0.8
CSC(C)N(C)CO>>C=O.CNC(C)SC  37.9 ± 0.6
CSC(C)N(C)CO>>CC([S-])[N+](C)(C)CO  69.6 ± 0.6
CSC(C)N(C)CO>>C/C=[N+](/C)CO.C[S-]  70.0 ± 2.2
CSC(C)N(C)CO>>C=CN(C)CO.CS  70.4 ± 2.1
CSC(Cl)(C=S)C(C)C>>CS/C(=C/SCl)C(C)C  38.6 ± 2.1
CSC(Cl)(C=S)C(C)C>>CSC(C=S)=C(C)C.Cl  39.3 ± 0.7
CSC(Cl)(C=S)C(C)C>>CSC(=C=S)C(C)C.Cl  40.9 ± 0.6
CSC(Cl)(C=S)C(C)C>>C=C(C)C(Cl)(CS)SC  55.8 ± 0.6
CSC(Cl)(C=S)C(C)C>>CS[C@@](C)(C=S)[C@H](C)Cl  68.2 ± 0.6
CC[C@@]1(C)C/C(=C/O)[C@H](C)C1>>CC[C@]1(C)C[C@@H](C)[C@H](C=O)C1  69.9 ± 0.5
CC[C@@]1(C)C/C(=C/O)[C@H](C)C1>>C=C(CO)C(C)C/C(C)=C\C  73.1 ± 0.5
COCCN(P)/N=C(\C)O>>COCCN(P)NC(C)=O  33.8 ± 0.7
COCCN(P)/N=C(\C)O>>C=C=NN(P)CCOC.O  90.0 ± 0.7
COCCN(P)/N=C(\C)O>>C.COCCN(P)N=C=O  92.6 ± 0.8